Calculated reactions, lowest barriers found (electronic energies, gas phase; reactants and products apart; closed-shell steps only)

C[C@H]1CCON[C@@](C)(Cl)S1
  CC1=NOCCC(C)S1.Cl   barrier 111 ± 3 kJ/mol, ΔE = 27 ± 3 kJ/mol  (loss of hydrogen chloride)
  C[C@H]1CCO[C@@](C)(NCl)S1   barrier 221 ± 3 kJ/mol, ΔE = -55 ± 3 kJ/mol
  C/C(Cl)=N\OCCC(C)S   barrier 241 ± 3 kJ/mol, ΔE = 22 ± 3 kJ/mol
  C=C1NOCCC(C)S1.Cl   barrier 267 ± 3 kJ/mol, ΔE = 72 ± 3 kJ/mol  (loss of hydrogen chloride)
  CC1CC[NH+]([O-])C(C)(Cl)S1   barrier 271 ± 9 kJ/mol, ΔE = 54 ± 3 kJ/mol  ([1,2] shift of a group)
  CC(=N)Cl.CC1CCOS1   barrier 273 ± 9 kJ/mol, ΔE = -38 ± 3 kJ/mol
  C=C(Cl)SC(C)CCON   barrier 322 ± 3 kJ/mol, ΔE = 78 ± 3 kJ/mol

---

C[C@]1(F)C[Si@@H]2CC[C@@]21C
  CC1=C(C)C[SiH](F)CC1   barrier 108 ± 3 kJ/mol, ΔE = -278 ± 3 kJ/mol
  C=C1CC[SiH2]CC1(C)F   barrier 275 ± 3 kJ/mol, ΔE = -71 ± 3 kJ/mol

---

C#CC(=C)C(=O)NC
  C#CC(=C)/C(O)=N\C   barrier 213 ± 2 kJ/mol, ΔE = 76 ± 2 kJ/mol  ([1,3] hydrogen shift)
  C=C1CNC(=O)C1=C   barrier 266 ± 9 kJ/mol, ΔE = -126 ± 2 kJ/mol
  C=C=C=C.CN=C=O   barrier 281 ± 2 kJ/mol, ΔE = 125 ± 2 kJ/mol
  CNC1=C2CC2=CO1   barrier 335 ± 2 kJ/mol, ΔE = 231 ± 2 kJ/mol
  C#CC=C.CN=C=O   barrier 350 ± 2 kJ/mol, ΔE = 90 ± 2 kJ/mol

---

C#CP1CC1=C.OC=C1CNC1
  C=C1CP1/C=C/C1(C=O)CNC1   barrier 89 ± 4 kJ/mol, ΔE = -198 ± 4 kJ/mol  (addition)
  C#CP1C=C1CC(O)C1CNC1   barrier 168 ± 4 kJ/mol, ΔE = -107 ± 4 kJ/mol  (addition)

---

BNCCF.CC(S)/C=N/O
  BN(CCF)[C@H](NO)[C@@H](C)S   barrier 288 ± 3 kJ/mol, ΔE = -16 ± 3 kJ/mol  (addition)

---

CCC(=S)C(S)(CC)NC
  CCC(=S)C([S-])(CC)[NH2+]C   barrier 117 ± 3 kJ/mol, ΔE = 39 ± 3 kJ/mol  ([1,3] hydrogen shift)
  CCC(=S)/C(CC)=N\C.S   barrier 156 ± 3 kJ/mol, ΔE = 55 ± 3 kJ/mol  (loss of hydrogen sulfide)
  C/C=C(\S)C(S)(CC)NC   barrier 263 ± 3 kJ/mol, ΔE = 14 ± 3 kJ/mol  ([1,3] hydrogen shift)

---

C=C(C)SO.C=NCC(C)F
  C=C(C)SOCNCC(C)F   barrier 120 ± 3 kJ/mol, ΔE = -64 ± 3 kJ/mol  (addition)

---

C=CC(=C)/C=C/C#CN
  C=CC1=CC(C#CN)C1   barrier 168 ± 3 kJ/mol, ΔE = 42 ± 3 kJ/mol  (ring closure (ring of 4))
  C=CC(=C)CC=C=C=N   barrier 297 ± 3 kJ/mol, ΔE = 20 ± 3 kJ/mol  ([1,5] hydrogen shift)

---

C=C1CC(Cl)C(Br)=C1OC
  COC1=C(CCl)CC=C1Br   barrier 175 ± 3 kJ/mol, ΔE = 4 ± 3 kJ/mol  ([1,5] shift of a group)
  C=[O+][C-]1C(=C)C[C@H](Cl)[C@@H]1Br   barrier 277 ± 3 kJ/mol, ΔE = 175 ± 3 kJ/mol  ([1,4] hydrogen shift)
  COC1=C(C)CC(Cl)=C1Br   barrier 312 ± 3 kJ/mol, ΔE = 4 ± 3 kJ/mol  ([1,5] hydrogen shift)

---

N=CC(=S)C(Cl)=C=O
  N=CC1=C(Cl)C(=O)S1   barrier 5 ± 2 kJ/mol, ΔE = -35 ± 2 kJ/mol  (ring closure (ring of 4))
  N=C1S/C1=C(\Cl)C=O   barrier 131 ± 2 kJ/mol, ΔE = 30 ± 2 kJ/mol
  N#C/C(S)=C(/Cl)C=O   barrier 196 ± 3 kJ/mol, ΔE = -69 ± 2 kJ/mol
  N=CC(=O)C(Cl)=C=S   barrier 214 ± 2 kJ/mol, ΔE = 5 ± 2 kJ/mol  ([1,3] shift of a group)
  N=C=C(S)C(Cl)=C=O   barrier 280 ± 2 kJ/mol, ΔE = 65 ± 2 kJ/mol  ([1,3] hydrogen shift)

---

CC(=C=S)C1=NOO1.N=C=C1NC1=O
  C/C(C1=NOO1)=C1/SNC(=C=O)C1=N   barrier 73 ± 4 kJ/mol, ΔE = -268 ± 4 kJ/mol
  CC(C(=S)C(=C=N)N=C=O)C1=NOO1   barrier 99 ± 4 kJ/mol, ΔE = -325 ± 4 kJ/mol
  CC(C=S)(C(=N)C1=NC1=O)C1=NOO1   barrier 143 ± 10 kJ/mol, ΔE = -159 ± 4 kJ/mol  (addition)

---

C=C1CON(C)C1=O
  C=NC(=O)C(=C)CO   barrier 279 ± 2 kJ/mol, ΔE = -82 ± 2 kJ/mol
  C=C1[CH-]O[NH+](C)C1=O   barrier 327 ± 2 kJ/mol, ΔE = 281 ± 9 kJ/mol  (hydrogen shift)
  C=C1O/C1=N\C.C=O   barrier 360 ± 2 kJ/mol, ΔE = 170 ± 2 kJ/mol  (loss of formaldehyde)